Reactions found by calculation (electronic energies, gas phase; relative to separate molecules; ±0.5 kcal/mol)

[CH2:3]=[PH:4].c1c[cH:2][nH][cH:1]1 → C1=C[C@H:2]2N[C@@H:1]1[PH:4][CH2:3]2 ([4+2] cycloaddition): formed C1-P4, C2-C3; Ea = 11.3 kcal/mol; energy change -11.9 kcal/mol

[CH2:3]=[PH:4].c1c[nH:2]c[cH:1]1 → C1=C[N:2]=C[CH:1]1[PH:4][CH3:3] (addition): broken N2-H5; formed C1-P4, H5-C3; Ea = 30.3 kcal/mol; energy change -14.5 kcal/mol

[CH2:3]=[PH:4].c1c[nH:2]c[cH:1]1 → C1=C[N:2]=C[CH:1]1[CH2:3][PH2:4] (addition): broken N2-H5; formed C1-C3, H5-P4; Ea = 38.9 kcal/mol; energy change -6.6 kcal/mol

C=[PH:3].c1c[cH:2][nH][cH:1]1 → C=[P:3][CH:2]1C=C[CH2:1]N1 (addition): broken P3-H4; formed C1-H4, C2-P3; Ea = 40.8 kcal/mol; energy change 2.8 kcal/mol

[CH2:2]=[PH:3].c1cc[nH:1]c1 → c1cc[n:1]([PH:3][CH3:2])c1 (addition): broken N1-H4; formed N1-P3, H4-C2; Ea = 42.2 kcal/mol; energy change -32.9 kcal/mol